Isomers by computed energy, eV (gas phase, no zero-point energy; best shapes found; machine-learned potential, ±0.016 eV)

C=CC[SiH2]Br < C=C(Br)C[SiH3] < [SiH3]C/C=C\Br < C=C([SiH3])CBr < C=CC([SiH3])Br < BrCC1C[SiH2]1
0.00, 1.51, 1.52, 1.56, 1.58, 1.87

---

CC#CCCC(N)=O < CC#CCCC(=N)O < CC#CC/C=C(/N)O < C=C=C(C)NC(=C)O
0.00, 0.50, 0.97, 1.30